[1,3] shift of a group: 6 computed examples (electronic energies, gas phase; closed-shell steps only; from a machine-learned potential)

(barrier, reaction energy; kcal/mol)
CC(C)CC1CN=C=C1N>>CC(C)C[C@@H]1C[C@]1(N)C#N  25 ± 2  -52 ± 1
CCC(=C=C=C=O)SC>>CCC(=S)C(C)=C=C=O  68 ± 2  -12 ± 1
C[SiH](C)OC#CO>>C[SiH](C)C(O)=C=O  37 ± 1  -11 ± 1
NC(=C=O)C1CO1>>NC1=COCC1=O  43 ± 1  -40 ± 1
C/C=C(\C)C(F)Cl>>C/C(=C\F)C(C)Cl  46 ± 1  0 ± 1
C=CC1(O)C=C1F>>C=CC1=CC1(O)F  55 ± 1  -16 ± 1